Computed reactions, easiest found (gas phase, electronic energies; reactants and products apart; closed-shell steps only; machine-learned potential)

Reactant: C1=CCC=C1.N#C/C=C/Cl
Product: N#C[C@@H]1[C@@H](Cl)[C@H]2C=C[C@@H]1C2
Barrier: 0.66 ± 0.03 eV
Reaction energy: -1.33 ± 0.03 eV

Reactant: C1=CCC=C1.N#C/C=C/Cl
Product: Cl/C=C/C1=N[C@@H]2C=C[C@H]1C2
Barrier: 1.14 ± 0.03 eV
Reaction energy: -0.29 ± 0.03 eV

Reactant: C1=CCC=C1.N#C/C=C/Cl
Product: N#CC(CCl)C1C=CC=C1
Barrier: 1.38 ± 0.03 eV
Reaction energy: -1.05 ± 0.03 eV

Reactant: C1=CCC=C1.N#C/C=C/Cl
Product: N#CCC(Cl)C1C=CC=C1
Barrier: 1.47 ± 0.03 eV
Reaction energy: -1.13 ± 0.03 eV

Reactant: C1=CCC=C1.N#C/C=C/Cl
Product: Cl[C@@H]1C=C=N[C@@H]2CC=C[C@H]12
Barrier: 1.66 ± 0.03 eV
Reaction energy: 0.71 ± 0.03 eV

* * *

Reactant: C=C[C@@]12C[C@@H]1O2.CC#CCSN
Product: C=C=C(CSN)[C@@H](C)[C@@]12C[C@@H]1O2
Barrier: 1.52 ± 0.04 eV
Reaction energy: -1.01 ± 0.04 eV

* * *

Reactant: C[C@@H]1CC[C@]2(Cl)OC[C@H]1O2
Product: C[C@@H]1CC=C(Cl)O[C@@H]1CO
Barrier: 3.07 ± 0.03 eV
Reaction energy: 0.57 ± 0.03 eV

Reactant: C[C@@H]1CC[C@]2(Cl)OC[C@H]1O2
Product: CC1=CCOC(O)(Cl)CC1
Barrier: 3.20 ± 0.03 eV
Reaction energy: 0.26 ± 0.03 eV

Reactant: C[C@@H]1CC[C@]2(Cl)OC[C@H]1O2
Product: C[C@@H]1CC=C(Cl)OC[C@H]1O
Barrier: 3.24 ± 0.03 eV
Reaction energy: 0.76 ± 0.03 eV

Reactant: C[C@@H]1CC[C@]2(Cl)OC[C@H]1O2
Product: CC(CC=O)CCC(=O)Cl
Barrier: 3.34 ± 0.03 eV
Reaction energy: -0.09 ± 0.03 eV

Reactant: C[C@@H]1CC[C@]2(Cl)OC[C@H]1O2
Product: C[C@@H]1CCC(=O)O[C@@H]1CCl
Barrier: 3.91 ± 0.03 eV
Reaction energy: -0.49 ± 0.03 eV

Reactant: C[C@@H]1CC[C@]2(Cl)OC[C@H]1O2
Product: C[C@@H]1CC[C@]2(Cl)OC[C-]1[OH+]2
Barrier: 4.09 ± 0.03 eV
Reaction energy: 3.50 ± 0.03 eV

Reactant: C[C@@H]1CC[C@]2(Cl)OC[C@H]1O2
Product: C=C[C@@H](C)[C@@H](CO)O[C]Cl
Barrier: 4.95 ± 0.03 eV
Reaction energy: 3.11 ± 0.03 eV

* * *

Reactant: COC(=O)C(CCl)c1ccccc1
Product: C=C(C(=O)OC)c1ccccc1.Cl
Barrier: 2.69 ± 0.04 eV
Reaction energy: 0.74 ± 0.04 eV

Reactant: COC(=O)C(CCl)c1ccccc1
Product: C=O.O=CC(CCl)c1ccccc1
Barrier: 3.52 ± 0.04 eV
Reaction energy: 1.57 ± 0.04 eV

Reactant: COC(=O)C(CCl)c1ccccc1
Product: CO[C@@H]1O[C@@]1(CCl)c1ccccc1
Barrier: 4.23 ± 0.10 eV
Reaction energy: 1.71 ± 0.04 eV

* * *

Reactant: CC/C=C\C#N
Product: C/C=C/C=C=N
Barrier: 2.76 ± 0.02 eV
Reaction energy: 1.04 ± 0.02 eV

Reactant: CC/C=C\C#N
Product: C[C@@H]1C[C@H]1C#N
Barrier: 2.97 ± 0.09 eV
Reaction energy: 0.28 ± 0.02 eV

Reactant: CC/C=C\C#N
Product: C/C=C/C1C=N1
Barrier: 3.21 ± 0.09 eV
Reaction energy: 1.89 ± 0.02 eV

Reactant: CC/C=C\C#N
Product: N=C=CC1CC1
Barrier: 3.84 ± 0.09 eV
Reaction energy: 1.53 ± 0.02 eV

Reactant: CC/C=C\C#N
Product: N=C1C=CCC1
Barrier: 4.10 ± 0.02 eV
Reaction energy: -0.06 ± 0.02 eV

Reactant: CC/C=C\C#N
Product: CC1C=CC1=N
Barrier: 4.53 ± 0.02 eV
Reaction energy: 1.10 ± 0.02 eV

Reactant: CC/C=C\C#N
Product: CCC=C=C=N
Barrier: 4.76 ± 0.02 eV
Reaction energy: 1.74 ± 0.02 eV

* * *

Reactant: C=CC(=C)C.N#C/C=C/C(=O)O
Product: CC1=CC[C@@H](C#N)[C@H](C(=O)O)C1
Barrier: 0.73 ± 0.04 eV
Reaction energy: -1.93 ± 0.04 eV

Reactant: C=CC(=C)C.N#C/C=C/C(=O)O
Product: CC1=CCC(/C=C/C(=O)O)=NC1
Barrier: 1.31 ± 0.04 eV
Reaction energy: -1.19 ± 0.04 eV

Reactant: C=CC(=C)C.N#C/C=C/C(=O)O
Product: C=C=C(C)CC(O)(O)/C=C/C#N
Barrier: 2.29 ± 0.04 eV
Reaction energy: 0.60 ± 0.04 eV